Calculated reaction energies (gas phase, electronic energies; products apart; closed-shell steps only; from a machine-learned potential, ±0.7 kcal/mol)

Reactions of N=CCCc1ccccc1

| product | reaction energy (kcal/mol) | kind |
|---|---|---|
| C1=CCC2(C=C1)CCC=N2 | +20 |  |
| N[C@H]1C[C@H]1c1ccccc1 | +12 |  |
| N/C=C/Cc1ccccc1 | +2 | [1,3] hydrogen shift |
| C#N.CCc1ccccc1 | +9 | loss of hydrogen cyanide |